[3,3] sigmatropic shift: 15 computed examples (gas phase, electronic energies; closed-shell steps only; machine-learned potential)

(reaction energy, barrier; kJ/mol)
C=CC(SC#N)[Si](C)(C)C>>C[Si](C)(C)/C=C/CN=C=S  -13 ± 3  101 ± 3
C=CCC(C=C)SC#N>>C=CCC/C=C/SC#N  3 ± 3  152 ± 3
C=CC(Cl)SC#N>>S=C=NC/C=C/Cl  -22 ± 2  101 ± 2
C#CC(C=C)SC#N>>C#C/C=C/CN=C=S  -35 ± 2  89 ± 2
C=CC([SiH3])SC#N>>[SiH3]/C=C/CN=C=S  -22 ± 2  98 ± 2
C=CC(Br)SC#N>>S=C=NC/C=C/Br  -17 ± 2  107 ± 2
C=CC(OC(C)=O)SC#N>>CC(=O)O/C=C\CN=C=S  -22 ± 3  94 ± 3
C=C=CC(C)C=S>>C#CCS/C=C\C  18 ± 2  126 ± 2
C/C=C\OC(=O)C(=O)CC>>CCC(=C=O)OC(C)C=O  137 ± 2  253 ± 2
C=CC(SC#N)c1ccc(C#N)cc1>>C=C/C=C1\C=CC(C#N)=CC1N=C=S  97 ± 4  152 ± 4
C=C(C)SC(F)C(=C)N>>CC(=S)CC/C(N)=C/F  -19 ± 3  104 ± 3
C=CC(SC#N)C1CC1>>S=C=NC/C=C/C1CC1  -15 ± 3  94 ± 3
C=CC(SC#N)C(C)(C)C>>CC(C)(C)/C=C/CN=C=S  -17 ± 3  97 ± 3
C=C(NCCC)SC(=O)N=O>>CCCNC(=S)CON=C=O  -84 ± 3  82 ± 3
C=CC(SC#N)C(=O)OC>>COC(=O)/C=C\CN=C=S  -29 ± 3  96 ± 3